COC(=O)C1CO1 with 6 partners: lowest calculated barriers found (gas phase, no zero-point energy; reactants and products apart; closed-shell steps only; from a machine-learned potential)

hydrogen sulfide: CO[C@](O)(S)[C@@H]1CO1, barrier 38 ± 1 kcal/mol, ΔE 4 ± 1 kcal/mol
hydrazoic acid: CO/C([O-])=C\OCN=[N+]=N, barrier 59 ± 2 kcal/mol, ΔE 45 ± 2 kcal/mol
phosphine: CO[C@](O)(P)[C@@H]1CO1, barrier 53 ± 1 kcal/mol, ΔE 4 ± 1 kcal/mol
hydrogen bromide: CO[C@](O)(Br)[C@H]1CO1, barrier 19 ± 1 kcal/mol, ΔE 2 ± 1 kcal/mol
hydrogen chloride: CO.O=C(Cl)C1CO1, barrier 30 ± 1 kcal/mol, ΔE 14 ± 1 kcal/mol
1-methoxybutadiene: COC(=O)[C@H]1CC=C[C@H](OC)OC1, barrier 57 ± 1 kcal/mol, ΔE -46 ± 1 kcal/mol